Computed reactions, easiest found (gas phase, no zero-point energy; reactants and products apart; machine-learned potential, ±3 kJ/mol)

{"reactant": "C=CCC=C.C=P(C)(C)C", "reactions_kj_mol": [{"product": "C=CCC1CP(C)(C)(C)C1", "reaction_energy": -43, "barrier": 124, "type": "[2+2] cycloaddition"}, {"product": "C=CCCCCP(=C)(C)C", "reaction_energy": -96, "barrier": 141, "type": "addition"}]}

* * *

{"reactant": "C=C.C=P(C)(C)C", "reactions_kj_mol": [{"product": "CP1(C)(C)CCC1", "reaction_energy": -43, "barrier": 120, "type": "[2+2] cycloaddition"}]}

* * *

{"reactant": "C=Cc1ccncc1.C=P(C)(C)C", "reactions_kj_mol": [{"product": "CP1(C)(C)CCC1c1ccncc1", "reaction_energy": -57, "barrier": 66, "type": "[2+2] cycloaddition"}]}

* * *

{"reactant": "C=Cc1cccs1.O=[N+]([O-])O", "reactions_kj_mol": [{"product": "ON1OCC(c2cccs2)O1", "reaction_energy": -23, "barrier": 125, "type": "[3+2] cycloaddition"}, {"product": "C=CC1=C[C@@H]2ON(O)O[C@@H]2S1", "reaction_energy": 41, "barrier": 165, "type": "[3+2] cycloaddition"}, {"product": "C=C[C@@]12ON(O)O[C@@H]1C=CS2", "reaction_energy": 60, "barrier": 180, "type": "[3+2] cycloaddition"}]}

* * *

{"reactant": "C=COC(C)=O.C=[N+](C)[O-]", "reactions_kj_mol": [{"product": "CC(=O)OC1CCN(C)O1", "reaction_energy": -156, "barrier": 55, "type": "[3+2] cycloaddition"}, {"product": "C=COC(C)(O)C[N+](=C)[O-]", "reaction_energy": -1, "barrier": 145, "type": "addition"}, {"product": "C=C=O.C=COCN(C)O", "reaction_energy": 95, "barrier": 175}, {"product": "C=COC(C)OC[N+](=C)[O-]", "reaction_energy": 50, "barrier": 231, "type": "addition"}]}

* * *

{"reactant": "C=CCl.C=[N+](C)[O-]", "reactions_kj_mol": [{"product": "CN1CCC(Cl)O1", "reaction_energy": -148, "barrier": 50, "type": "[3+2] cycloaddition"}, {"product": "CN1CC(Cl)CO1", "reaction_energy": -131, "barrier": 56, "type": "[3+2] cycloaddition"}]}